Computed reactions, easiest found (electronic energies, gas phase; relative to separate molecules; products apart, ions in contact)

**CC(=O)OCS.O=[O+][O-]**
- CC(=O)OC[S+]=O.[O-]O: activation energy 14.4 ± 0.7 kcal/mol, energy change -41.8 ± 2.1 kcal/mol
- CC(=O)OC[S-].O=[O+]O: activation energy 20.8 ± 2.1 kcal/mol, energy change +3.2 ± 2.1 kcal/mol
- CC1(OCS)OOOO1: activation energy 30.2 ± 0.8 kcal/mol, energy change +20.1 ± 0.7 kcal/mol
**C#[N+][O-].O=C(O)CCS**
- O=C(O)CCS/C=N\O: activation energy 16.2 ± 0.6 kcal/mol, energy change -33.0 ± 0.6 kcal/mol
- OC1(CCS)OC=NO1: activation energy 22.6 ± 0.6 kcal/mol, energy change -23.7 ± 0.6 kcal/mol
- O=C(CCS)O/C=N\O: activation energy 34.6 ± 0.6 kcal/mol, energy change -23.3 ± 0.6 kcal/mol
**CBC.SCBr**
- CB(C)Br.CS: activation energy 37.1 ± 0.4 kcal/mol, energy change -37.2 ± 0.4 kcal/mol